Calculated start, saddle point and product (electronic energies, gas phase; machine-learned potential, ±0.6 kcal/mol)

CCCB1[SiH2]NN1C → C=[N+]1N[SiH2][BH-]1CCC ([1,3] hydrogen shift)

21
reactant, positions in Å
C -1.2 -0.2 2.3
C -1.3 1.1 1.5
C -0.1 1.3 0.6
B -0.1 0.2 -0.6
Si -1.1 -0.9 -1.9
N 0.6 -1.2 -2.3
N 1.0 -0.4 -1.2
C 2.5 -0.2 -1.1
H -0.2 -0.2 2.9
H -2.0 -0.3 3.0
H -1.2 -1.0 1.7
H -1.3 2.0 2.2
H -2.2 1.2 1.0
H -0.2 2.3 0.1
H 0.8 1.3 1.1
H -1.9 -2.1 -1.5
H -1.9 -0.3 -3.0
H 0.9 -2.2 -2.1
H 2.7 0.4 -0.2
H 2.9 -1.2 -0.9
H 2.8 0.2 -2.0

21
transition state, 49 kcal/mol above the reactant
C 0.8 -0.6 -2.3
C 0.9 -1.6 -1.1
C 1.2 -0.9 0.2
B 0.0 0.0 0.9
Si -0.0 1.6 2.1
N -1.2 2.2 0.9
N -0.9 1.1 -0.1
C -1.7 0.0 0.1
H 1.8 -0.1 -2.4
H 0.6 -1.1 -3.2
H 0.0 0.2 -2.2
H 1.7 -2.3 -1.3
H -0.1 -2.1 -1.1
H 2.0 -0.2 0.1
H 1.4 -1.6 0.9
H 1.2 2.5 2.1
H -0.5 1.5 3.5
H -2.2 2.3 1.1
H -2.6 0.1 0.7
H -1.6 -0.7 -0.6
H -0.9 -0.6 1.5

21
product, 17 kcal/mol relative to the reactant
C 0.1 -1.7 -1.9
C 1.2 -1.7 -0.8
C 1.3 -0.4 0.1
B -0.1 -0.1 0.9
Si -0.1 1.2 2.5
N -1.2 2.0 1.3
N -1.0 1.1 0.2
C -1.4 1.3 -1.0
H 0.3 -0.9 -2.6
H 0.1 -2.6 -2.4
H -0.9 -1.6 -1.4
H 2.2 -1.9 -1.2
H 1.0 -2.6 -0.1
H 1.5 0.4 -0.6
H 2.1 -0.5 0.8
H 1.0 2.2 2.8
H -0.8 1.0 3.8
H -1.7 2.8 1.1
H -2.0 2.2 -1.2
H -1.2 0.6 -1.7
H -0.8 -1.0 1.1

Bond lengths, start to saddle to product (Å; atoms in order): C8–H21 1.09, 1.76, 3.16; B4–H21 3.25, 1.26, 1.21